[R]C1CS1 with methoxide: computed barriers for 15 substituents R (electronic energies, gas phase; relative to the pair in contact; lowest routes found)

R = aminomethyl: C[O-].NCC1CS1 → COCC([S-])CN

barrier, kJ/mol
C[O-].O=[N+]([O-])C1CS1 → COCC([S-])[N+](=O)[O-]: 3 ± 2
C1CS1.C[O-] → COCC[S-]: 4 ± 2
C1CC(C2CS2)C1.C[O-] → COCC([S-])C1CCC1: 8 ± 3
CN(C)C1CS1.C[O-] → COCC([S-])N(C)C: 9 ± 2
C1CC1C1CS1.C[O-] → COCC([S-])C1CC1: 10 ± 2
C[O-].Cc1ccc(C2CS2)cc1 → COCC([S-])c1ccc(C)cc1: 10 ± 4
C[O-].Nc1ccc(C2CS2)cc1 → COCC([S-])c1ccc(N)cc1: 12 ± 4
C[O-].ClCC1CS1 → COCC([S-])CCl: 12 ± 2
CS(=O)C1CS1.C[O-] → COCC([S-])S(C)=O: 12 ± 2
C=C(C)C1CS1.C[O-] → C=C(C)C([S-])COC: 12 ± 2
C[O-].Clc1ccc(C2CS2)cc1 → COCC([S-])c1ccc(Cl)cc1: 15 ± 4
CC(C)C1CS1.C[O-] → COCC([S-])C(C)C: 16 ± 2
C[O-].N#Cc1ccc(C2CS2)cc1 → COCC([S-])c1ccc(C#N)cc1: 18 ± 4
CC(=O)C1CS1.C[O-] → COCC([S-])C(C)=O: 25 ± 2
C[O-].NCC1CS1 → COCC([S-])CN: 56 ± 2